Lowest calculated barriers found (electronic energies, gas phase; reactants and products apart; closed-shell steps only; from a machine-learned potential)

From COCCC(=O)c1ccco1
  COC/C=C(\O)c1ccco1   barrier 71.8 ± 0.5 kcal/mol, ΔE 7.8 ± 0.4 kcal/mol
  CO[C@H]1CC(=O)[C@@]12C=CCO2   barrier 83.7 ± 0.4 kcal/mol, ΔE 24.1 ± 0.4 kcal/mol
  COCCC(=O)C=C=CC=O   barrier 89.2 ± 0.4 kcal/mol, ΔE 31.4 ± 0.5 kcal/mol
  C=O.CCC(=O)c1ccco1   barrier 90.4 ± 2.1 kcal/mol, ΔE 8.2 ± 0.4 kcal/mol
  C=C=CC(=O)C(=O)CCOC   barrier 101.8 ± 0.5 kcal/mol, ΔE 32.2 ± 0.5 kcal/mol

From CC=O.O
  CC(O)O   barrier 36.8 ± 0.2 kcal/mol, ΔE -10.7 ± 0.2 kcal/mol
  CC(=O)O.[H][H]   barrier 70.5 ± 0.2 kcal/mol, ΔE -2.6 ± 0.2 kcal/mol
  C.O=CO   barrier 71.3 ± 0.2 kcal/mol, ΔE -11.5 ± 0.2 kcal/mol

From C[C@@H](F)[C@H](C)O[C@@](C)(O)Cl
  CC(=O)O[C@@H](C)[C@@H](C)F.Cl   barrier 18.9 ± 0.7 kcal/mol, ΔE -5.6 ± 0.7 kcal/mol
  CC(=O)Cl.C[C@@H](F)[C@H](C)O   barrier 43.2 ± 0.7 kcal/mol, ΔE 4.9 ± 0.7 kcal/mol
  CC(=O)O.C[C@@H](F)[C@H](C)Cl   barrier 54.2 ± 0.7 kcal/mol, ΔE -9.0 ± 0.7 kcal/mol
  C=C[C@H](C)O[C@@](C)(O)Cl.F   barrier 54.9 ± 0.7 kcal/mol, ΔE 16.9 ± 0.7 kcal/mol
  C[C@@H]1O[C@@](C)(O)C[C@H]1F.Cl   barrier 59.5 ± 0.7 kcal/mol, ΔE 2.5 ± 0.7 kcal/mol
  C[C@@H](F)[C@H](C)O[C@@H](O)CCl   barrier 67.0 ± 0.8 kcal/mol, ΔE 4.7 ± 0.7 kcal/mol
  C/C=C(/C)F.CC(O)(O)Cl   barrier 70.5 ± 0.7 kcal/mol, ΔE 14.2 ± 0.7 kcal/mol

From C=P(C)(C)C.CC(=O)CO
  C=C(CO)OP(C)(C)(C)C   barrier 8.2 ± 0.7 kcal/mol, ΔE -12.3 ± 0.7 kcal/mol
  C/C(=C/O)OP(C)(C)(C)C   barrier 10.1 ± 0.7 kcal/mol, ΔE -13.7 ± 0.7 kcal/mol
  C/C(=C\O)OP(C)(C)(C)C   barrier 15.9 ± 0.7 kcal/mol, ΔE -7.2 ± 0.7 kcal/mol

From C1=CCC=C1.CC(=O)S(C)=O
  CS(=O)C1(C)OC2C=CC1C2   barrier 17.7 ± 0.8 kcal/mol, ΔE -9.5 ± 0.8 kcal/mol
  C[C-]1OC2C=CCC2O[S+]1C   barrier 66.0 ± 0.8 kcal/mol, ΔE 29.6 ± 0.8 kcal/mol
  C[C-]1OC2CC=CC2O[S+]1C   barrier 66.5 ± 2.1 kcal/mol, ΔE 30.9 ± 0.8 kcal/mol

From C=CC/C=C/S(C)=O
  C=CC/C=[C-]/[S+](C)O   barrier 50.5 ± 0.6 kcal/mol, ΔE 38.3 ± 0.6 kcal/mol
  C=CC/C=C/[S+]([CH2-])O   barrier 50.8 ± 0.6 kcal/mol, ΔE 30.8 ± 0.6 kcal/mol
  C=C[CH-]/C=C/[S+](C)O   barrier 59.3 ± 0.6 kcal/mol, ΔE 16.9 ± 0.6 kcal/mol
  C=C1CC1[CH-][S+](C)O   barrier 75.3 ± 0.6 kcal/mol, ΔE 42.9 ± 0.6 kcal/mol

From O=C([SiH3])Cc1ccc(F)cc1
  OC(=[SiH2])Cc1ccc(F)cc1   barrier 58.8 ± 0.8 kcal/mol, ΔE 26.2 ± 0.8 kcal/mol
  O=C1CC2=CCC(F)=CC2[SiH2]1   barrier 60.2 ± 0.8 kcal/mol, ΔE 10.4 ± 0.8 kcal/mol
  O=C1CC2=CC([SiH2]1)C(F)=CC2   barrier 67.5 ± 0.8 kcal/mol, ΔE 41.3 ± 0.8 kcal/mol

From CP(C)C.CP(C)CC=O
  CP(C)CC(O)CP(C)C   barrier 75.3 ± 0.7 kcal/mol, ΔE -13.1 ± 0.7 kcal/mol